Loss of bromide, calculated (electronic energies, gas phase; relative to separate molecules; closed-shell steps only; from a machine-learned potential)

barrier in kcal/mol
CCCOBr.CCN1OC(C)=C1C → CC=[N+]=C(C)C(C)=O.CCCO.[Br-]: 38.6 ± 2.2
CC(=O)CC(C)(NBr)C(C)C → CC(=O)CC1(C(C)C)C[NH2+]1.[Br-]: 55.2 ± 0.8
CN1CC(C)(Br)C1 → CC1=C[NH+](C)C1.[Br-]: 59.2 ± 0.5
ClCOC1(Br)CNCP1 → ClCOC1=PC[NH2+]C1.[Br-]: 35.8 ± 0.6